Computed reactions and their energies (electronic energies, gas phase; products apart; closed-shell steps only; ±2 kJ/mol)

# C[BH-]1C2C3COC2(Br)[S+]13
- CBSC1C=C(Br)OC1: reaction energy -122 kJ/mol
- CBSC1(Br)C=CCO1: reaction energy -127 kJ/mol
- CBC1=C(Br)SC1CO: reaction energy -34 kJ/mol

# C=N/C=C/C(C)(C)N
- C=NCC1NC1(C)C: reaction energy +51 kJ/mol
- C/N=C/C1NC1(C)C: reaction energy +27 kJ/mol
- C/N=C/[C@H]1C[C@@]1(C)N: reaction energy +20 kJ/mol
- C=CN=C.CC(C)=N: reaction energy +72 kJ/mol